Calculated reaction path (gas phase, electronic energies; ±0.7 kcal/mol)

C=CC(C=O)C(=O)CS → C=C[C@@H]1C(=O)CS[C@@H]1O

Start (Å)
C 0.06 -1.77 -1.95
C -0.72 -0.83 -1.43
C -0.48 -0.22 -0.07
C -0.01 -1.28 0.91
O 1.00 -1.21 1.56
C 0.53 0.93 -0.12
O 1.54 0.84 -0.77
C 0.23 2.18 0.69
S -0.26 1.85 2.40
H -0.13 -2.17 -2.93
H 0.92 -2.15 -1.41
H -1.56 -0.45 -1.99
H -1.43 0.15 0.34
H -0.67 -2.16 0.97
H -0.63 2.68 0.24
H 1.09 2.84 0.64
H 0.81 1.12 2.72

Saddle point (Å), 36.9 kcal/mol above the start
C 0.60 -1.71 -1.68
C -0.55 -1.12 -1.35
C -0.67 -0.06 -0.30
C -0.48 -0.66 1.08
O 0.71 -1.05 1.43
C 0.33 1.09 -0.42
O 1.07 1.27 -1.34
C 0.28 2.05 0.77
S -0.28 1.23 2.27
H 0.62 -2.48 -2.44
H 1.53 -1.45 -1.20
H -1.47 -1.42 -1.84
H -1.67 0.39 -0.33
H -1.36 -1.13 1.53
H -0.42 2.85 0.53
H 1.27 2.49 0.90
H 0.77 0.06 2.16

Product (Å), -11.5 kcal/mol from the start
C 0.59 -1.29 -2.11
C -0.30 -1.23 -1.13
C -0.63 -0.04 -0.27
C -0.64 -0.38 1.22
O 0.56 -1.06 1.50
C 0.24 1.20 -0.42
O 0.73 1.60 -1.44
C 0.39 1.97 0.89
S -0.75 1.22 2.08
H 0.73 -2.22 -2.65
H 1.18 -0.44 -2.41
H -0.87 -2.12 -0.88
H -1.64 0.30 -0.51
H -1.52 -0.96 1.50
H 0.14 3.02 0.73
H 1.42 1.89 1.22
H 0.66 -1.10 2.45

Bond lengths, start to saddle to product (Å; atoms in order): S9-H17 1.34, 1.57, 2.74; C4-S9 3.47, 2.24, 1.82; O5-H17 2.61, 1.32, 0.96